Computed reactions, easiest found (gas phase, electronic energies; reactants and products apart; from a machine-learned potential, ±0.04 eV)

{"reactant": "Cc1ccc(CC(=O)Cl)cc1.NO", "reactions_ev": [{"product": "Cc1ccc(CC(O)(Cl)ON)cc1", "barrier": 1.55, "reaction_energy": -0.43, "type": "addition"}, {"product": "CC1=CC=C(CC(=O)Cl)C(NO)C1", "barrier": 2.81, "reaction_energy": 0.48, "type": "addition"}]}

* * *

{"reactant": "NO.O=C(Cl)CCCO", "reactions_ev": [{"product": "Cl.NOC(=O)CCCO", "barrier": 0.91, "reaction_energy": -0.48}, {"product": "CCCO.O=C(Cl)[NH2+][O-]", "barrier": 2.7, "reaction_energy": 1.55}, {"product": "CCCO.O=C(Cl)NO", "barrier": 3.15, "reaction_energy": -0.1}]}

* * *

{"reactant": "NO.O=C(Cl)Cc1ccc(Cl)cc1", "reactions_ev": [{"product": "Cl.O=C(Cc1ccc(Cl)cc1)NO", "barrier": 0.39, "reaction_energy": -0.5}, {"product": "ONC(O)(Cl)Cc1ccc(Cl)cc1", "barrier": 1.2, "reaction_energy": -0.51, "type": "addition"}, {"product": "O=C(Cl)CC1=CCC(Cl)(NO)C=C1", "barrier": 2.67, "reaction_energy": 0.36, "type": "addition"}]}

* * *

{"reactant": "NO.O=C(Cl)CC(F)(F)F", "reactions_ev": [{"product": "Cl.O=C(CC(F)(F)F)NO", "barrier": 0.39, "reaction_energy": -0.54}, {"product": "Cl.NOC(=O)CC(F)(F)F", "barrier": 1.01, "reaction_energy": -0.52}, {"product": "ONC(O)(Cl)CC(F)(F)F", "barrier": 1.19, "reaction_energy": -0.42, "type": "addition"}]}

* * *

{"reactant": "COCC(=O)Cl.NO", "reactions_ev": [{"product": "COCC([O-])(Cl)[NH2+]O", "barrier": 0.01, "reaction_energy": -0.03, "type": "addition"}]}

* * *

{"reactant": "NO.Nc1ccc(CC(=O)Cl)cc1", "reactions_ev": [{"product": "Cl.NOC(=O)Cc1ccc(N)cc1", "barrier": 0.82, "reaction_energy": -0.46}, {"product": "Nc1ccc(CC(O)(Cl)NO)cc1", "barrier": 1.23, "reaction_energy": -0.34, "type": "addition"}, {"product": "NOC(O)(Cl)Cc1ccc(N)cc1", "barrier": 1.57, "reaction_energy": -0.43, "type": "addition"}, {"product": "NO[C@@H]1C=C(N)C=C[C@H]1CC(=O)Cl", "barrier": 2.76, "reaction_energy": 0.72, "type": "addition"}]}

* * *

{"reactant": "N#Cc1ccc(CC(=O)Cl)cc1.NO", "reactions_ev": [{"product": "N#Cc1ccc(CC(O)(Cl)NO)cc1", "barrier": 1.26, "reaction_energy": -0.45, "type": "addition"}]}

* * *

{"reactant": "NO.O=C(Cl)CCCl", "reactions_ev": [{"product": "Cl.NOC(=O)CCCl", "barrier": 0.93, "reaction_energy": -0.5}, {"product": "NOC(O)(Cl)CCCl", "barrier": 1.68, "reaction_energy": -0.33, "type": "addition"}]}